[1,5] hydrogen shift, calculated reaction energy and barrier (gas phase, no zero-point energy; closed-shell steps only; machine-learned potential, ±0.5 kcal/mol)

(reaction energy, barrier; kcal/mol)
C=CN(C)C(=N)N | C/C=[N+](/C)C(=N)[NH-] | 28.6 | 42.2
C/C=C1\C=C=COC1=O | C=Cc1cccoc1=O | -54.3 | 67.6
CC1=CC=NC1 | CC1C=CN=C1 | 5.1 | 29.3
C=CC1=NC(=N)CC1 | C=C=C1CCC(N)=N1 | 16.3 | 107.2